Loss of dimethylamine: 4 computed examples (gas phase, no zero-point energy; products apart; closed-shell steps only; ±0.6 kcal/mol)

barrier, reaction energy in kcal/mol
C[SiH2]N(C)N(C)C | C=N[SiH2]C.CNC | 66.7 | 2.2
CNCC(P)B(O)P | CNC.OB(P)C=P | 105.1 | 25.7
CN(C)C(=O)C(N)CO | CNC.NC1COC1=O | 53.3 | 30.3
CCC(N)(CC)N(C)C | CCC(=N)CC.CNC | 52.2 | 11.0